Easiest reactions found, calculated (gas phase, no zero-point energy; products apart; closed-shell steps only)

# C=C(N)C/C(=C/C)OC
→ C=C1CC(CC)(OC)N1: Ea = 53.0 ± 0.6 kcal/mol, reaction energy 6.0 ± 0.6 kcal/mol
→ C=C[C@@]1(OC)C[C@@]1(C)N: Ea = 62.0 ± 0.7 kcal/mol, reaction energy 13.6 ± 0.6 kcal/mol
→ C/C=C(/CC(C)=N)OC: Ea = 65.1 ± 0.6 kcal/mol, reaction energy -3.7 ± 0.6 kcal/mol
→ CO[C@@H]1CC(=N)C[C@H]1C: Ea = 70.3 ± 2.1 kcal/mol, reaction energy -16.7 ± 0.6 kcal/mol
→ C=C(N)C=C=CC.CO: Ea = 76.7 ± 0.6 kcal/mol, reaction energy 27.7 ± 0.7 kcal/mol
→ C/C=C1/CC(C)(N)CO1: Ea = 78.1 ± 0.6 kcal/mol, reaction energy -18.7 ± 0.6 kcal/mol
→ C=C(C)N.CC#COC: Ea = 79.6 ± 0.7 kcal/mol, reaction energy 45.2 ± 0.6 kcal/mol

* * *

# C=C(O[C@@H](C)NO)[C@H](N)PN
→ C/C=N\O.CC(=O)C(N)PN: Ea = 31.2 ± 0.8 kcal/mol, reaction energy -8.3 ± 0.8 kcal/mol
→ C/C=N\O.C=C(O)C(N)PN: Ea = 45.1 ± 0.8 kcal/mol, reaction energy 2.4 ± 0.8 kcal/mol
→ C=C(O[C@@H](C)[NH2+][O-])[C@H](N)PN: Ea = 50.5 ± 0.8 kcal/mol, reaction energy 19.8 ± 0.8 kcal/mol

* * *

# C#CCC(CC)CF
→ C/C=C/CF.C=C=C: Ea = 59.5 ± 0.6 kcal/mol, reaction energy 23.8 ± 0.6 kcal/mol
→ C=C1CCC(CF)C1: Ea = 83.7 ± 0.6 kcal/mol, reaction energy -28.5 ± 0.6 kcal/mol
→ C#CCC(F)CCC: Ea = 94.0 ± 0.6 kcal/mol, reaction energy -2.6 ± 0.6 kcal/mol

* * *

# CC/C(=C(\O)Br)C(C)(C)N
→ Br.CCC(=C=O)C(C)(C)N: Ea = 35.4 ± 0.8 kcal/mol, reaction energy 5.6 ± 0.7 kcal/mol
→ CCC(C(=O)Br)C(C)(C)N: Ea = 59.6 ± 0.7 kcal/mol, reaction energy -23.0 ± 0.7 kcal/mol
→ C.CC/C(C(=O)Br)=C(\C)N: Ea = 75.4 ± 2.2 kcal/mol, reaction energy -18.5 ± 0.7 kcal/mol

* * *

# N=C1CCCN1OP
→ [O-][N+]1=C(NP)CCC1: Ea = 35.2 ± 0.6 kcal/mol, reaction energy 4.0 ± 0.6 kcal/mol

* * *

# CC[SiH](S)C(=O)C#N
→ CC[Si@@H]1S[C@]1(O)C#N: Ea = 32.9 ± 0.6 kcal/mol, reaction energy 8.4 ± 0.6 kcal/mol
→ C#N.CC[SiH]([S-])C#[O+]: Ea = 33.8 ± 0.6 kcal/mol, reaction energy 15.2 ± 0.6 kcal/mol
→ CC.N#CC(=O)[SiH]=S: Ea = 57.6 ± 0.6 kcal/mol, reaction energy 29.5 ± 0.6 kcal/mol
→ CC[SiH]=S.N#CC=O: Ea = 58.6 ± 0.6 kcal/mol, reaction energy 25.2 ± 0.6 kcal/mol